Computed activation energies (gas phase, no zero-point energy; relative to separate molecules; from a machine-learned potential)

C1=CONC1.C=C1NC1O
  O[C@@H]1N=C1C[C@@H]1CNOC1   barrier 31.8 ± 0.7 kcal/mol  (addition)

* * *

CCC(=N)P
  CCC(N)=P   barrier 41.7 ± 0.4 kcal/mol  ([1,3] hydrogen shift)
  CCC#N.P   barrier 57.4 ± 0.3 kcal/mol
  CCC1NP1   barrier 60.0 ± 2.0 kcal/mol
  C/C=C(/N)P   barrier 65.0 ± 0.4 kcal/mol  ([1,3] hydrogen shift)
  CC[C]NP   barrier 71.0 ± 0.4 kcal/mol  ([1,2] shift of a group)
  CC.N=C=P   barrier 83.3 ± 0.3 kcal/mol  (loss of ethane)
  C/C=C(/[NH-])[PH3+]   barrier 85.3 ± 0.3 kcal/mol  ([1,3] hydrogen shift)